Calculated reactions (gas phase, no zero-point energy; machine-learned potential, ±2 kJ/mol)

reactant: FC1N=CCCO1
product: C1=CN=COC1.F
barrier: 212 kJ/mol

reactant: FC1N=CCCO1
product: FC1CCOC=N1
barrier: 225 kJ/mol

reactant: FC1N=CCCO1
product: C=C/N=C/F.C=O
barrier: 226 kJ/mol

reactant: FC1N=CCCO1
product: OC/C=C\N=C\F
barrier: 285 kJ/mol

reactant: FC1N=CCCO1
product: OC/C=C\N=C/F
barrier: 304 kJ/mol

reactant: FC1N=CCCO1
product: O=CCC/N=C/F
barrier: 314 kJ/mol